Computed reactions, easiest found (gas phase, electronic energies; reactants and products apart)

reactant: CC/N=C(/Cl)C(C)(Cl)Cl
product: C/C=N/C(Cl)=C(/C)Cl.Cl
reaction energy: 37 ± 3 kJ/mol
barrier: 213 ± 3 kJ/mol

reactant: CC/N=C(/Cl)C(C)(Cl)Cl
product: C=C(Cl)/C(Cl)=N\CC.Cl
reaction energy: 57 ± 3 kJ/mol
barrier: 232 ± 3 kJ/mol

reactant: CC/N=C(/Cl)C(C)(Cl)Cl
product: C=C.CC(Cl)(Cl)C(=N)Cl
reaction energy: 74 ± 3 kJ/mol
barrier: 285 ± 3 kJ/mol

---

reactant: CCC1CC=C=C(Br)C1=O
product: C=CC1=C(Br)C(=O)C1CC
reaction energy: -96 ± 3 kJ/mol
barrier: 206 ± 9 kJ/mol

reactant: CCC1CC=C=C(Br)C1=O
product: Br.CCC1C=CC#CC1=O
reaction energy: 111 ± 3 kJ/mol
barrier: 230 ± 4 kJ/mol

reactant: CCC1CC=C=C(Br)C1=O
product: CCC1=C(O)C(Br)=C=CC1
reaction energy: 38 ± 3 kJ/mol
barrier: 314 ± 3 kJ/mol

---

reactant: CCC(=S)SCCF
product: C=CF.CCC(=S)S
reaction energy: 111 ± 2 kJ/mol
barrier: 224 ± 2 kJ/mol

reactant: CCC(=S)SCCF
product: C=CSC(=S)CC.F
reaction energy: 57 ± 2 kJ/mol
barrier: 283 ± 2 kJ/mol

reactant: CCC(=S)SCCF
product: CC=C=S.FCCS
reaction energy: 147 ± 2 kJ/mol
barrier: 323 ± 9 kJ/mol

reactant: CCC(=S)SCCF
product: CC1(SCCF)CS1
reaction energy: 41 ± 2 kJ/mol
barrier: 340 ± 9 kJ/mol

---

reactant: COC(C#N)C=O
product: COC=C=N.[C-]#[O+]
reaction energy: 104 ± 2 kJ/mol
barrier: 226 ± 2 kJ/mol

reactant: COC(C#N)C=O
product: C=O.N#C/C=C/O
reaction energy: 33 ± 2 kJ/mol
barrier: 239 ± 2 kJ/mol

reactant: COC(C#N)C=O
product: C=O.N=C=CC=O
reaction energy: 94 ± 2 kJ/mol
barrier: 256 ± 2 kJ/mol

reactant: COC(C#N)C=O
product: CO/C(C#N)=C/O
reaction energy: 3 ± 2 kJ/mol
barrier: 280 ± 2 kJ/mol

reactant: COC(C#N)C=O
product: C.N#CC(=O)C=O
reaction energy: 18 ± 2 kJ/mol
barrier: 377 ± 9 kJ/mol

---

reactant: NOCCSN=C=C=O
product: N#CC=O.NOCC=S
reaction energy: -54 ± 3 kJ/mol
barrier: 73 ± 3 kJ/mol

reactant: NOCCSN=C=C=O
product: NOC1CSN=C1C=O
reaction energy: -196 ± 3 kJ/mol
barrier: 240 ± 3 kJ/mol

reactant: NOCCSN=C=C=O
product: C=CSN=C=C=O.NO
reaction energy: 80 ± 3 kJ/mol
barrier: 273 ± 3 kJ/mol

---

reactant: C[BH-](C)[S+]1CC1c1ccc(Cl)cc1
product: C=Cc1ccc(Cl)cc1.CB(C)S
reaction energy: -86 ± 4 kJ/mol
barrier: 106 ± 4 kJ/mol

reactant: C[BH-](C)[S+]1CC1c1ccc(Cl)cc1
product: CB(C)SCCc1ccc(Cl)cc1
reaction energy: -171 ± 4 kJ/mol
barrier: 156 ± 4 kJ/mol

reactant: C[BH-](C)[S+]1CC1c1ccc(Cl)cc1
product: CB(C)SC(C)c1ccc(Cl)cc1
reaction energy: -171 ± 4 kJ/mol
barrier: 195 ± 4 kJ/mol

reactant: C[BH-](C)[S+]1CC1c1ccc(Cl)cc1
product: C=C([SH+][BH-](C)C)c1ccc(Cl)cc1
reaction energy: 24 ± 4 kJ/mol
barrier: 265 ± 4 kJ/mol

---

reactant: CC[C@H](C[SiH3])CN[C@H](O)Br
product: Br.CCC(C[SiH3])CNC=O
reaction energy: -5 ± 3 kJ/mol
barrier: 166 ± 3 kJ/mol

reactant: CC[C@H](C[SiH3])CN[C@H](O)Br
product: CCC(C[SiH3])C/N=C\Br.O
reaction energy: 55 ± 3 kJ/mol
barrier: 278 ± 3 kJ/mol

reactant: CC[C@H](C[SiH3])CN[C@H](O)Br
product: O[C@H](Br)NC[C@@H]1CC[SiH2]C1.[H][H]
reaction energy: 67 ± 3 kJ/mol
barrier: 367 ± 3 kJ/mol

reactant: CC[C@H](C[SiH3])CN[C@H](O)Br
product: C[C@@H](CC[SiH3])CN[C@H](O)Br
reaction energy: 12 ± 3 kJ/mol
barrier: 399 ± 3 kJ/mol

reactant: CC[C@H](C[SiH3])CN[C@H](O)Br
product: C[C@@H]([SiH3])[C@H](C)CN[C@H](O)Br
reaction energy: 22 ± 3 kJ/mol
barrier: 470 ± 3 kJ/mol

---

reactant: CC1=C(C)N(S)N1C.N#CC(Cl)=C=O
product: CC(/C(C)=N/S)=[N+](C)/C([O-])=C(/Cl)C#N
reaction energy: -246 ± 4 kJ/mol
barrier: 37 ± 4 kJ/mol